Easiest reactions found, calculated (gas phase, electronic energies; products apart; closed-shell steps only; from a machine-learned potential)

reaction, barrier, reaction energy (kJ/mol)
COCCO/C=C/S(C)(=O)=O -> C=COC.CS(=O)(=O)CC=O | 226 ± 3 | 19 ± 3
COCCO/C=C/S(C)(=O)=O -> C=COC.CS(=O)(=O)/C=C/O | 289 ± 3 | 43 ± 3
COCCO/C=C/S(C)(=O)=O -> CO[C@@H]1COC[C@H]1S(C)(=O)=O | 305 ± 9 | -68 ± 3
COCCO/C=C/S(C)(=O)=O -> COCC1OC1C=S(C)(=O)O | 324 ± 3 | 179 ± 3
O/C=C/OCC1CCC1 -> C=C1CCC1.O=CCO | 207 ± 2 | 23 ± 2
O/C=C/OCC1CCC1 -> O=CCOCC1CCC1 | 264 ± 2 | -32 ± 2
O/C=C/OCC1CCC1 -> O/C=C/OC1CCCC1 | 342 ± 2 | -83 ± 2
C=COCCC(C)=O -> C=CC(C)=O.CC=O | 191 ± 1 | 27 ± 1
C=COCCC(C)=O -> CC1=CCOCCO1 | 248 ± 1 | 29 ± 1
C=COCCC(C)=O -> C=C1CCOCCO1 | 262 ± 2 | 34 ± 1
C=COCCC(C)=O -> C=C.CC(=O)CC=O | 268 ± 2 | 49 ± 1
C=COCCC(C)=O -> C=COC/C=C(\C)O | 280 ± 1 | 48 ± 1
C=COCCC(C)=O -> C[C@@]12CCO[C@@H]1CO2 | 290 ± 2 | 18 ± 1
N#CCO/C=C\CN -> C=C=NC(C=O)CN | 186 ± 2 | 27 ± 2
N#CCO/C=C\CN -> N#CCO/C=[C-]\C[NH3+] | 276 ± 2 | 263 ± 2
Nc1ccc(/C=C/OCCCO)cc1 -> C=O.CCO/C=C/c1ccc(N)cc1 | 398 ± 4 | 77 ± 4
CN(C)CO/C=C\C1CO1 -> CN(C)COC/C=C\C=O | 214 ± 9 | -85 ± 3
C=COCC1CO1 -> C=C1CO1.CC=O | 251 ± 1 | 51 ± 1
C=COCC1CO1 -> C=COCC(C)=O | 260 ± 9 | -119 ± 1
C=COCC1CO1 -> C=COCCC=O | 269 ± 8 | -98 ± 1
C=COCC1CO1 -> C=CO/C=C/CO | 276 ± 1 | -47 ± 1
C=COCC1CO1 -> C=CO/C=C\CO | 282 ± 1 | -46 ± 1
C=COCC1CO1 -> C=CCOCC=O | 308 ± 9 | -65 ± 1
CP(C)/C=C\OCc1cccs1 -> C=C1SC=C[C@@H]1[C@@H](C=O)P(C)C | 150 ± 4 | 4 ± 4
CP(C)/C=C\OCc1cccs1 -> C=C1CC=CS1.CP(C)C=C=O | 234 ± 4 | 79 ± 4
CP(C)/C=C\OCc1cccs1 -> CP(C)/C=C\OCc1cc[c-][sH+]1 | 381 ± 4 | 348 ± 4